[R]C=C with hydroxyborane (addition): computed barriers against R (electronic energies, gas phase; relative to separate molecules; lowest routes found)

R = mercapto: BO.C=CS → BOC(C)S

barrier, reaction energy (kcal/mol)
- methoxy  39.9 ± 0.4  -19.4 ± 0.4
- dimethylamino  25.2 ± 0.5  -16.6 ± 0.5
- carboxymethyl  50.9 ± 0.6  -18.8 ± 0.6
- mercapto  48.1 ± 0.4  -15.9 ± 0.3
- H  53.3 ± 0.3  -16.8 ± 0.3
- chloromethyl  52.4 ± 0.4  -18.4 ± 0.4